Calculated reactions, lowest barriers found (gas phase, electronic energies; products apart)

C[C@H]1C[C@@](F)(Cl)S1
- CC1C=C(F)S1.Cl: reaction energy 22.1 ± 0.5 kcal/mol   barrier 45.0 ± 0.5 kcal/mol  (loss of hydrogen chloride)
- C=CCC(F)(S)Cl: reaction energy 6.6 ± 0.5 kcal/mol   barrier 58.8 ± 2.1 kcal/mol
- CC1C=C(Cl)S1.F: reaction energy 16.5 ± 0.5 kcal/mol   barrier 60.6 ± 0.5 kcal/mol  (loss of hydrogen fluoride)
- C[C@@H]1S[C@]1(F)CCl: reaction energy 0.9 ± 0.5 kcal/mol   barrier 77.6 ± 0.5 kcal/mol
- FC1(Cl)CCCS1: reaction energy -13.1 ± 0.5 kcal/mol   barrier 79.7 ± 0.5 kcal/mol

O[C@]12COCC[C@H]1CCO2
- O=C1COCCC1CCO: reaction energy 7.1 ± 0.4 kcal/mol   barrier 41.7 ± 0.4 kcal/mol
- C1CC2=C(CO1)OCC2.O: reaction energy 20.2 ± 0.4 kcal/mol   barrier 69.4 ± 0.4 kcal/mol  (loss of water)
- O=C1COCCCCCO1: reaction energy 4.7 ± 0.4 kcal/mol   barrier 85.7 ± 0.4 kcal/mol
- C=CC1CCOCC1(O)O: reaction energy 12.9 ± 0.4 kcal/mol   barrier 87.2 ± 0.4 kcal/mol
- COCCC1CCOC1=O: reaction energy -1.5 ± 0.4 kcal/mol   barrier 89.1 ± 0.4 kcal/mol